Easiest computed reactions found for N#CCC1CC1, by partner (electronic energies, gas phase; relative to separate molecules; closed-shell steps only; machine-learned potential)

| partner | products | barrier (eV) | reaction energy (eV) |
|---|---|---|---|
| ethanol | CCOC(=N)CC1CC1 | 2.26 ± 0.03 | -0.56 ± 0.03 |
| phenol | N=C(CC1CC1)C1C=CC=CC1=O | 1.37 ± 0.04 | +0.58 ± 0.04 |
| ozone | N#CC(OOO)C1CC1 | 1.04 ± 0.09 | -1.79 ± 0.03 |
| imidazole | C(=CC1CC1)=NC1NC=CN1 | 1.95 ± 0.03 | +1.62 ± 0.03 |
| hydrogen chloride | N=C(Cl)CC1CC1 | 1.52 ± 0.02 | -0.17 ± 0.02 |
| 1,3-butadiene | C1=CCC(CC2CC2)=NC1 | 1.32 ± 0.03 | -0.91 ± 0.03 |
| aniline | N[C@]12C=C[C@H](C=C1)C(CC1CC1)=N2 | 1.88 ± 0.04 | +1.08 ± 0.04 |
| hydroxylamine | N=C(CC1CC1)ON | 2.26 ± 0.02 | -0.48 ± 0.02 |
| phosphaethene | CPN=C=CC1CC1 | 1.14 ± 0.03 | -0.32 ± 0.02 |
| vinyl alcohol | N=C(CC=O)CC1CC1 | 1.12 ± 0.03 | -0.56 ± 0.03 |